Calculated reactions, lowest barriers found (gas phase, electronic energies; relative to separate molecules; machine-learned potential, ±0.8 kcal/mol)

From C=CC(=C)C.CN(C)CC=O
  C=CC(=C)CC(O)CN(C)C   barrier 35.3 kcal/mol, reaction energy -16.1 kcal/mol
  C=C=C(C)COCCN(C)C   barrier 57.5 kcal/mol, reaction energy 10.2 kcal/mol